Lowest calculated barriers found (electronic energies, gas phase; reactants and products apart; closed-shell steps only; ±0.6 kcal/mol)

Reactant: C[CH+]C(C)C(F)(F)F
Product: C[CH+]CCC(F)(F)F
Barrier: 14 kcal/mol
Reaction energy: -5 kcal/mol

Reactant: C[CH+]C(C)C(F)(F)F
Product: CC(C)C(F)[C+](F)F
Barrier: 34 kcal/mol
Reaction energy: 18 kcal/mol


Reactant: C=C(C#N)CNCCl
Product: C=NCC(=C)C#N.Cl
Barrier: 27 kcal/mol
Reaction energy: 19 kcal/mol

Reactant: C=C(C#N)CNCCl
Product: N#CC1(Cl)CCNC1
Barrier: 61 kcal/mol
Reaction energy: -8 kcal/mol

Reactant: C=C(C#N)CNCCl
Product: C=C(C#N)C[NH2+][CH-]Cl
Barrier: 86 kcal/mol
Reaction energy: 60 kcal/mol

Reactant: C=C(C#N)CNCCl
Product: C=C1CN(CCl)C1=N
Barrier: 92 kcal/mol
Reaction energy: 15 kcal/mol


Reactant: CC1([SiH3])C=CC=C1Br
Product: CC1=C(Br)C=CC1[SiH3]
Barrier: 12 kcal/mol
Reaction energy: -3 kcal/mol

Reactant: CC1([SiH3])C=CC=C1Br
Product: CC1=CC=CC1([SiH3])Br
Barrier: 15 kcal/mol
Reaction energy: -2 kcal/mol

Reactant: CC1([SiH3])C=CC=C1Br
Product: CC1C=CC(Br)=C1[SiH3]
Barrier: 47 kcal/mol
Reaction energy: 1 kcal/mol

Reactant: CC1([SiH3])C=CC=C1Br
Product: CC1(Br)C=CC=C1[SiH3]
Barrier: 48 kcal/mol
Reaction energy: 0 kcal/mol

Reactant: CC1([SiH3])C=CC=C1Br
Product: C[C@@]12CC=C[C@]1(Br)[SiH2]2
Barrier: 53 kcal/mol
Reaction energy: 14 kcal/mol

Reactant: CC1([SiH3])C=CC=C1Br
Product: C[C@@]12[SiH2][C@@H]1C=C[C@H]2Br
Barrier: 54 kcal/mol
Reaction energy: 11 kcal/mol


Reactant: C#CC(S)N=N.NCN=C=O
Product: N=NC(S)/C=C/C(=O)/N=C/N
Barrier: 35 kcal/mol
Reaction energy: -46 kcal/mol

Reactant: C#CC(S)N=N.NCN=C=O
Product: C#CC(N=N)S/C(O)=N\CN
Barrier: 40 kcal/mol
Reaction energy: -2 kcal/mol


Reactant: Fn1osoc(=S)o1.P/C=C/CC=S
Product: FN1OSOC(SS/C=C\C=C\P)O1
Barrier: 19 kcal/mol
Reaction energy: -29 kcal/mol

Reactant: Fn1osoc(=S)o1.P/C=C/CC=S
Product: FN1OSO[C@@](S)([C@@H](C=P)CC=S)O1
Barrier: 28 kcal/mol
Reaction energy: -23 kcal/mol


Reactant: C#CC=C=CCl.CC(O)(F)P
Product: C#C/C=C(/CCl)OC(C)(F)P
Barrier: 55 kcal/mol
Reaction energy: -32 kcal/mol

Reactant: C#CC=C=CCl.CC(O)(F)P
Product: CC(F)(P)O/C=C/C=C=CCl
Barrier: 56 kcal/mol
Reaction energy: -32 kcal/mol


Reactant: NOC(=O)C=S.S=C1CN1
Product: NOC(=O)C(S)SC1=NC1
Barrier: 4 kcal/mol
Reaction energy: -24 kcal/mol


Reactant: C=C1O[C@@H](C)N[C@H](CN)[C@H]1C
Product: C[C@@H]1CC(=O)[C@H](C)[C@@H](CN)N1
Barrier: 44 kcal/mol
Reaction energy: -16 kcal/mol

Reactant: C=C1O[C@@H](C)N[C@H](CN)[C@H]1C
Product: C=CN[C@H](CN)[C@@H](C)C(C)=O
Barrier: 48 kcal/mol
Reaction energy: 1 kcal/mol

Reactant: C=C1O[C@@H](C)N[C@H](CN)[C@H]1C
Product: C=C(O[C@@H](C)N)[C@H](C)/C=C/N
Barrier: 73 kcal/mol
Reaction energy: 13 kcal/mol

Reactant: C=C1O[C@@H](C)N[C@H](CN)[C@H]1C
Product: C=C1O[C@@H](C)NC[C@H]1C.C=N
Barrier: 104 kcal/mol
Reaction energy: 24 kcal/mol

Reactant: C=C1O[C@@H](C)N[C@H](CN)[C@H]1C
Product: C=C(CC)OC(C)/N=C\CN
Barrier: 108 kcal/mol
Reaction energy: 19 kcal/mol


Reactant: COC(=N)OC#N
Product: COC#N.N=C=O
Barrier: 30 kcal/mol
Reaction energy: -3 kcal/mol

Reactant: COC(=N)OC#N
Product: COC(=O)NC#N
Barrier: 39 kcal/mol
Reaction energy: -29 kcal/mol

Reactant: COC(=N)OC#N
Product: N=C1COC(=N)O1
Barrier: 88 kcal/mol
Reaction energy: -23 kcal/mol


Reactant: [NH2+]=C(CS)O[B-](F)(F)F
Product: NC(F)(CS)OB(F)F
Barrier: 39 kcal/mol
Reaction energy: 28 kcal/mol

Reactant: [NH2+]=C(CS)O[B-](F)(F)F
Product: NC1([OH+][B-](F)(F)F)CS1
Barrier: 46 kcal/mol
Reaction energy: 36 kcal/mol

Reactant: [NH2+]=C(CS)O[B-](F)(F)F
Product: [NH3+]C1(O[B-](F)(F)F)CS1
Barrier: 49 kcal/mol
Reaction energy: 32 kcal/mol

Reactant: [NH2+]=C(CS)O[B-](F)(F)F
Product: FB(F)F.N=C(O)CS
Barrier: 54 kcal/mol
Reaction energy: 31 kcal/mol

Reactant: [NH2+]=C(CS)O[B-](F)(F)F
Product: CS.FB(F)F.N=C=O
Barrier: 106 kcal/mol
Reaction energy: 36 kcal/mol


Reactant: C[C@@H]1N=CC[C@@]1(O)C#N
Product: CC1N=CC=C1C#N.O
Barrier: 65 kcal/mol
Reaction energy: 4 kcal/mol

Reactant: C[C@@H]1N=CC[C@@]1(O)C#N
Product: C=CNC(C)C(=O)C#N
Barrier: 70 kcal/mol
Reaction energy: 14 kcal/mol

Reactant: C[C@@H]1N=CC[C@@]1(O)C#N
Product: C/C=N/CCC(=O)C#N
Barrier: 76 kcal/mol
Reaction energy: 10 kcal/mol


Reactant: C=C1C=C(F)CSC1
Product: FC12C=C(CSC1)C2
Barrier: 63 kcal/mol
Reaction energy: 40 kcal/mol

Reactant: C=C1C=C(F)CSC1
Product: CC1=CC(F)=CSC1
Barrier: 66 kcal/mol
Reaction energy: -1 kcal/mol

Reactant: C=C1C=C(F)CSC1
Product: C=C=CC(=C)F.C=S
Barrier: 69 kcal/mol
Reaction energy: 61 kcal/mol

Reactant: C=C1C=C(F)CSC1
Product: C=C1CS[C@@H]2[C@H](F)[C@H]12
Barrier: 69 kcal/mol
Reaction energy: 17 kcal/mol

Reactant: C=C1C=C(F)CSC1
Product: C=C(F)CC(=C)C=S
Barrier: 79 kcal/mol
Reaction energy: 17 kcal/mol

Reactant: C=C1C=C(F)CSC1
Product: C=C1C=C=CSC1.F
Barrier: 86 kcal/mol
Reaction energy: 49 kcal/mol